Computed activation energies (electronic energies, gas phase; closed-shell steps only; from a machine-learned potential)

C/C=C(\CC)C(C)F

| product | barrier (kJ/mol) |
|---|---|
| C=C/C(=C/C)CC.F | 235 ± 2 |
| C.C=CC(=C)C(C)F | 341 ± 9 |

---

CC#CNC(C)(O)COCC

| product | barrier (kJ/mol) |
|---|---|
| CC=C=N.CCOCC(C)=O | 158 ± 3 |
| CC#CN.CCOCC(C)=O | 195 ± 3 |
| C=C(O)COCC.CC=C=N | 225 ± 3 |
| CCO[C@@H]1[C@H](C)[C]N[C@]1(C)O | 237 ± 3 |
| C=C(COCC)NC#CC.O | 246 ± 3 |
| C[C@@H]1OC[C@](C)(O)N[C][C@@H]1C | 253 ± 9 |
| CC#C/N=C(\C)COCC.O | 254 ± 3 |
| CCOC[C@@]1(O)C[C@@H](C)[C]N1 | 267 ± 3 |
| CC=C=NC(C)(O)COCC | 308 ± 3 |

---

O=C1CCC(O)C1=S

| product | barrier (kJ/mol) |
|---|---|
| O=C1CCC(=O)C1S | 131 ± 2 |
| O=CCCC(O)=C=S | 242 ± 2 |
| O.O=C1CC=CC1=S | 302 ± 2 |
| OC1=CCC(O)C1=S | 310 ± 2 |
| O[C@@]12CC[C@@H](O1)C2=S | 315 ± 2 |
| CCC(=O)C(=S)C=O | 395 ± 2 |

---

C/C=C(/Cl)CC(C)(C)O

| product | barrier (kJ/mol) |
|---|---|
| C=C(C)O.C=C(Cl)CC | 256 ± 3 |
| CC#CCC(C)(C)O.Cl | 260 ± 3 |
| CC=C=CC(C)(C)O.Cl | 281 ± 3 |
| C/C=C(/Cl)C=C(C)C.O | 283 ± 3 |
| CCC1(Cl)CC(C)(C)O1 | 301 ± 3 |
| C[C@@H]1OC(C)(C)C[C@@H]1Cl | 350 ± 3 |

---

C=C1CC1(N)CSN

| product | barrier (kJ/mol) |
|---|---|
| C=C1C=C1CSN.N | 276 ± 2 |
| C[C@@]12C[C@]1(CSN)N2 | 368 ± 2 |

---

CO[Si]1(CN)CN1

| product | barrier (kJ/mol) |
|---|---|
| [CH2-]/[NH+]=[Si](\CN)OC | 177 ± 9 |
| CO[SiH](C=N)CN | 241 ± 2 |
| CO/[Si](=C/N)CN | 261 ± 2 |
| CO/[Si](=C\N)CN | 267 ± 2 |
| CNC[Si]1(O)CN1 | 310 ± 2 |
| C=O.NC[SiH]1CN1 | 310 ± 2 |

---

CCN1CB(C)C1

| product | barrier (kJ/mol) |
|---|---|
| C=BCN(C)CC | 247 ± 2 |

---

CP1CONC(=O)O1

| product | barrier (kJ/mol) |
|---|---|
| C=O.CP=O.N=C=O | 191 ± 2 |
| CP1CON=C(O)O1 | 192 ± 2 |
| C=PCONC(=O)O | 264 ± 2 |

---

CCC1N=C=NC(=N)S1

| product | barrier (kJ/mol) |
|---|---|
| CCC=S.N#CN=C=N | 75 ± 3 |
| CC/C=N/C#N.N=C=S | 109 ± 3 |

---

C=C(O)C=C=C(C)CN

| product | barrier (kJ/mol) |
|---|---|
| C/C(CN)=C1/C=C(O)C1 | 160 ± 3 |
| C#CC(C)CN.C=C=O | 222 ± 3 |
| C=C(O)/C=C\C(C)=C\N | 246 ± 3 |
| C/C(C[NH3+])=C1/C=C([O-])C1 | 281 ± 3 |

---

CC1=NC(C)(N)ON=C1

| product | barrier (kJ/mol) |
|---|---|
| CC(=C/N=O)/N=C(/C)N | 91 ± 3 |
| CC(=N)/N=C(/C)CN=O | 194 ± 3 |
| C=C(N)/N=C(/C)CN=O | 249 ± 3 |
| CC1=N[C@@]2(C)N[C@@H]1NO2 | 288 ± 3 |
| C=C1C=NOC(C)(N)N1 | 294 ± 3 |

---

CCC(F)(CC)CF

| product | barrier (kJ/mol) |
|---|---|
| C/C=C(/CC)CF.F | 249 ± 2 |
| CCC(=CF)CC.F | 254 ± 2 |
| C/C=C(\CC)CF.F | 256 ± 2 |
| CC[C@@H](CF)[C@H](C)F | 359 ± 3 |
| CCCC(F)(F)CC | 365 ± 2 |
| C/C=C(\F)CC.CF | 394 ± 9 |
| CCC1(F)CCC1.F | 398 ± 2 |